[3,3] sigmatropic shift: 6 computed examples (gas phase, electronic energies; closed-shell steps only)

(reaction energy, barrier; kJ/mol)
C=NCC(C)C(=C)N(C)O → C=NCC/C(=C\C)N(C)O: 2 ± 3, 140 ± 3
C=CC1=C(Br)C1C=C → BrC1=C=CCCC=C1: -82 ± 2, 92 ± 2
C=C1CC(=O)OC1CN → NC/C=C1/COC(=O)C1: 16 ± 3, 285 ± 3
C=NCC(F)=C=CCl → C=NCC(Cl)C#CF: 58 ± 2, 169 ± 2
C/N=C/C1(O)OC1=C=O → CN1C=C(O)C(=O)C1=O: -274 ± 3, 98 ± 9
O=COC(O)(N=S)/C(O)=C/F → O=COS/N=C(O)/C(O)=C/F: -92 ± 9, 60 ± 9